Calculated relative energies of isomers, kcal/mol (gas phase, electronic energies; best shapes found; ±0.6 kcal/mol)

| isomer | energy |
|---|---|
| CCC(S)(C(N)=O)C(C)C | 0.0 |
| CCC(O)(C(N)=S)C(C)C | 6.0 |
| C/C=C(\C(C)C)C(N)(O)S | 27.4 |
| CC[C@]1(C(C)C)O[C@]1(N)S | 35.2 |
| CC[C@]1(C(C)C)O[C@]1([NH3+])[S-] | 58.0 |

| isomer | energy |
|---|---|
| C=C1CN/C(=N/C)N1 | 0.0 |
| C/N=C1\CC(=N)CN1 | 0.8 |
| C=C(N)CN=C=NC | 18.8 |

| isomer | energy |
|---|---|
| C=Cc1cc(N)no1 | 0.0 |
| C=Cc1cc(=N)[nH]o1 | 19.3 |
| NC1=NOC2=CCC21 | 46.5 |
| C=CC1=C=C([NH3+])[N-]O1 | 72.4 |
| C=C=C=CC(N)N=O | 74.7 |
| C=C=C1C=C(N)[N-][OH+]1 | 89.5 |

| isomer | energy |
|---|---|
| CC1=N[C@H]2S[C@@]2(S)CO1 | 0.0 |
| SCC1=NC=C(S)CO1 | 2.8 |
| C=C1N=CC(S)(S)CO1 | 11.6 |
| C=C1N[C@H]2S[C@@]2(S)CO1 | 13.5 |
| C=C=NCC(S)(S)C=O | 26.7 |
| C=C(/N=C\C(=S)S)OC | 28.6 |